[R]c1ccco1 with borane (addition): computed barriers for 6 substituents R (gas phase, electronic energies; relative to separate molecules; lowest routes found; from a machine-learned potential)

R = trifluoromethyl: B.FC(F)(F)c1ccco1 → BC1(C(F)(F)F)CC=CO1

| R | barrier (eV) | reaction energy (eV) |
|---|---|---|
| H | 0.04 ± 0.02 | -0.57 ± 0.02 |
| trifluoromethyl | 0.00 ± 0.03 | -0.75 ± 0.03 |
| isopropenyl | 0.19 ± 0.03 | -0.45 ± 0.03 |
| 4-cyanophenyl | 0.18 ± 0.04 | -0.42 ± 0.04 |
| isopropyl | 0.04 ± 0.03 | -0.54 ± 0.03 |
| benzyl | 0.11 ± 0.04 | -0.56 ± 0.04 |